Calculated reactions, lowest barriers found (gas phase, electronic energies; reactants and products apart; machine-learned potential)

reactant: CC(=S)SN.CC1=C(NN)C1
product: C=C(SN)S[C@@]1(C)C[C@@H]1NN
barrier: 21 ± 1 kcal/mol
reaction energy: -30 ± 1 kcal/mol

reactant: CC(=S)SN.CC1=C(NN)C1
product: CC(=S)N(N)C1=C(C)C1.NS
barrier: 41 ± 1 kcal/mol
reaction energy: -1 ± 1 kcal/mol

reactant: C/C=N/C(C)=C(/Cl)C(C)C
product: CC1=N[C@@H](C)[C@@]1(Cl)C(C)C
barrier: 34 ± 1 kcal/mol
reaction energy: 1 ± 1 kcal/mol

reactant: C/C=N/C(C)=C(/Cl)C(C)C
product: CC/N=C(/C)C(Cl)=C(C)C
barrier: 38 ± 1 kcal/mol
reaction energy: 1 ± 1 kcal/mol

reactant: C/C=N/C(C)=C(/Cl)C(C)C
product: C/C=N/C(C)=C=C(C)C.Cl
barrier: 67 ± 1 kcal/mol
reaction energy: 29 ± 1 kcal/mol

reactant: C/C=N/C(C)=C(/Cl)C(C)C
product: C=CN/C(C)=C(/Cl)C(C)C
barrier: 72 ± 1 kcal/mol
reaction energy: 6 ± 1 kcal/mol

reactant: C/C=N/C(C)=C(/Cl)C(C)C
product: CC1=N[C@@H](C)C[C@@H](C)[C@@H]1Cl
barrier: 87 ± 1 kcal/mol
reaction energy: -20 ± 1 kcal/mol

reactant: C/C=N/C(C)=C(/Cl)C(C)C
product: CC1=N[C@@H](C)C[C@H](C)[C@@H]1Cl
barrier: 88 ± 1 kcal/mol
reaction energy: -19 ± 1 kcal/mol

reactant: C=C(CC)C(C)(N)CC=O
product: C=COC/C(CC)=C(\C)N
barrier: 42 ± 1 kcal/mol
reaction energy: 10 ± 1 kcal/mol

reactant: C=C(CC)C(C)(N)CC=O
product: C=C(N)C(=C)CC.C=CO
barrier: 48 ± 1 kcal/mol
reaction energy: 24 ± 1 kcal/mol

reactant: C=C(CC)C(C)(N)CC=O
product: C=C(CC)C(C)(N)/C=C/O
barrier: 69 ± 1 kcal/mol
reaction energy: 8 ± 1 kcal/mol

reactant: C=C(CC)C(C)(N)CC=O
product: CC[C@@]1(C)C(=O)C[C@@]1(C)N
barrier: 70 ± 1 kcal/mol
reaction energy: -7 ± 1 kcal/mol

reactant: C=C(CC)C(C)(N)CC=O
product: CCC1=C[C@@H](O)C[C@@]1(C)N
barrier: 71 ± 1 kcal/mol
reaction energy: -13 ± 1 kcal/mol

reactant: C[C@@H](Cl)P(CO)[C@@H](N)O
product: CC(Cl)P(C=O)CO.N
barrier: 45 ± 1 kcal/mol
reaction energy: 13 ± 1 kcal/mol

reactant: C[C@@H](Cl)P(CO)[C@@H](N)O
product: CC(Cl)P(C=N)CO.O
barrier: 56 ± 1 kcal/mol
reaction energy: 16 ± 1 kcal/mol

reactant: C[C@@H](Cl)P(CO)[C@@H](N)O
product: C=CP(CO)C(N)O.Cl
barrier: 58 ± 1 kcal/mol
reaction energy: 21 ± 1 kcal/mol

reactant: C=C(CF)C(=C=O)OCO
product: O=C1CC(CF)=C1OCO
barrier: 21 ± 1 kcal/mol
reaction energy: -8 ± 1 kcal/mol

reactant: C=C(CF)C(=C=O)OCO
product: C=C(C=O)CF.C=O.[C-]#[O+]
barrier: 42 ± 1 kcal/mol
reaction energy: -1 ± 1 kcal/mol

reactant: C=C(CF)C(=C=O)OCO
product: C=C(CF)C(=O)C=O.C=O
barrier: 43 ± 1 kcal/mol
reaction energy: 1 ± 1 kcal/mol

reactant: C=C(CF)C(=C=O)OCO
product: C=C(CF)C1=C(O)OCO1
barrier: 46 ± 1 kcal/mol
reaction energy: -10 ± 1 kcal/mol

reactant: C=C(CF)C(=C=O)OCO
product: C=C1[C@@H](F)[C@@]1(C=O)OCO
barrier: 53 ± 2 kcal/mol
reaction energy: 18 ± 1 kcal/mol

reactant: C=C(C)SOCC
product: CC(C)=S.CC=O
barrier: 39 ± 1 kcal/mol
reaction energy: -7 ± 1 kcal/mol

reactant: C=C(C)SOCC
product: C#CC.CC[OH+][S-]
barrier: 73 ± 1 kcal/mol
reaction energy: 73 ± 1 kcal/mol

reactant: C=C(C)SOCC
product: C#CC.CCOS
barrier: 76 ± 1 kcal/mol
reaction energy: 41 ± 1 kcal/mol

reactant: COC(O)/C(C)=C(/C)C(C)=S
product: C=O.CC(=S)C(C)/C(C)=C/O
barrier: 51 ± 1 kcal/mol
reaction energy: 16 ± 1 kcal/mol

reactant: COC(O)/C(C)=C(/C)C(C)=S
product: C=O.CC(=S)C(C)/C(C)=C\O
barrier: 52 ± 1 kcal/mol
reaction energy: 14 ± 1 kcal/mol

reactant: COC(O)/C(C)=C(/C)C(C)=S
product: C=C(S)/C(C)=C(/C)C(O)OC
barrier: 59 ± 1 kcal/mol
reaction energy: 5 ± 1 kcal/mol

reactant: C[C@@H]1NCC(=N)[C@]1(C)O
product: C[C@@H]1NC[C@]2(N)O[C@]12C
barrier: 42 ± 1 kcal/mol
reaction energy: 8 ± 1 kcal/mol

reactant: C[C@@H]1NCC(=N)[C@]1(C)O
product: C/C=N/C/C(N)=C(\C)O
barrier: 68 ± 2 kcal/mol
reaction energy: 11 ± 1 kcal/mol

reactant: C[C@@H]1NCC(=N)[C@]1(C)O
product: C=CC(C)(O)C(=N)CN
barrier: 75 ± 1 kcal/mol
reaction energy: 12 ± 1 kcal/mol

reactant: C[C@@H]1NCC(=N)[C@]1(C)O
product: C=C(N)C(C)(O)C(C)=N
barrier: 85 ± 2 kcal/mol
reaction energy: 5 ± 1 kcal/mol

reactant: C[C@@H]1NCC(=N)[C@]1(C)O
product: CCNCC(=N)C(C)=O
barrier: 92 ± 1 kcal/mol
reaction energy: 6 ± 1 kcal/mol

reactant: C[C@@H]1NCC(=N)[C@]1(C)O
product: C[C@H](NCC#N)[C@@H](C)O
barrier: 99 ± 1 kcal/mol
reaction energy: 3 ± 1 kcal/mol